Isomers, calculated energies in eV (gas phase, no zero-point energy; best shapes found; ±0.02 eV)

C=C1[C@H](Br)OC[C@@H]1C < BrC1=CCCCCO1 < C=C[C@@H]1O[C@@H](Br)[C@@H]1C < C=CCOC(Br)C=C
0.00, 0.15, 0.79, 0.93

CCN1CCC(C)S1 < CCNCCC(C)=S < CCNC/C=C(/C)S < C=C(S)CCNCC < CC[NH2+]C/C=C(/C)[S-]
0.00, 0.16, 0.30, 0.32, 0.50

CN[C@@H]1O[C@H](N)CS1 < C=NCSCC(N)O < CN1CSCC(N)O1 < CN(O)CSCC=N
0.00, 0.59, 1.43, 2.00

C1=NCC2=NCSC12 < C1=NC=C2NCSC12 < C=NC1CN=CC1=S
0.00, 0.32, 0.60

CC(=O)/C=C(\[O-])CNC(C)=O < CC(=O)C/C([O-])=C/NC(C)=O < CC(=O)CC(=O)C/N=C(/C)[O-]
0.00, 0.58, 0.72

C=CCOC(C=C)C(C)=O < C1=CO[C@H]([C@@H]2CO2)CCC1 < C=CCO/C(C=C)=C/CO < C=CCO[C@@H](C=C)[C@@H]1CO1
0.00, 0.22, 0.52, 1.22

CC1=C(C=N)[C@H](S)[C@@]1(C)N < C=C(N)C1(C)NC=C1CS < C[C@@]12NC=C1[C@H](S)[C@@]2(C)N
0.00, 0.50, 1.64

CC(=N)CCNS < C=C(N)CCNS < CC1(N)CCN1S
0.00, 0.23, 0.29

CN1CC(=O)N1C < C=C(/N=N/C)OC < COC1=NN(C)C1 < COC1[CH-][N+](C)=N1
0.00, 0.81, 0.89, 2.30

C=CC(OC/C=C\N)[N+](=O)[O-] < N/C=C\CO/C=C\CON=O < C=C/C(OC/C=C\N)=[N+](/[O-])O
0.00, 0.13, 0.37